Substituent effects on [R]C=O with methoxymethyl cation (substitution at carbon), computed (gas phase, electronic energies; relative to the pair in contact; products in contact; closed-shell steps only; lowest routes found)

R = bromo: C=[O+]C.O=CBr → C/[O+]=C\Br.C=O

barrier, reaction energy (kcal/mol)
- trifluoromethoxy  20.8 ± 0.7  0.1 ± 0.7
- aminomethyl  52.6 ± 0.5  5.3 ± 0.5
- methoxy  51.8 ± 0.4  1.5 ± 0.3
- cyano  56.3 ± 0.5  8.9 ± 0.5
- bromo  49.7 ± 0.5  5.1 ± 0.4